Calculated reactions, lowest barriers found (gas phase, no zero-point energy; relative to separate molecules; products apart, ions in contact; closed-shell steps only)

C#C/C(C)=C\Cl.O[C@@H]1C[C@]1(O)Br
  C=C(O[C@]1(Br)C[C@H]1O)/C(C)=C\Cl   activation energy 46.8 ± 0.8 kcal/mol; energy change -29.1 ± 0.8 kcal/mol
  C#C[C@H](C)[C@H](Cl)O[C@]1(Br)C[C@H]1O   activation energy 54.6 ± 0.8 kcal/mol; energy change -15.1 ± 0.8 kcal/mol
  CC(=C=CO[C@@H]1C[C@]1(O)Br)CCl   activation energy 57.8 ± 0.8 kcal/mol; energy change -16.5 ± 0.8 kcal/mol
  CC(=C=CO[C@]1(Br)C[C@H]1O)CCl   activation energy 59.9 ± 0.8 kcal/mol; energy change -13.1 ± 0.8 kcal/mol

* * *

C=P.N=Cc1ccncc1
  C1=CC2=CNPCC2C=N1   activation energy 11.2 ± 0.7 kcal/mol; energy change -24.4 ± 0.7 kcal/mol
  N=CC1=C[C@@H]2CP[C@H]1C=N2   activation energy 12.8 ± 0.7 kcal/mol; energy change -19.0 ± 0.7 kcal/mol
  C1=CC2=CNCPC2C=N1   activation energy 19.4 ± 0.7 kcal/mol; energy change -11.7 ± 0.7 kcal/mol
  N=CC12C=CN(C=C1)PC2   activation energy 26.2 ± 0.7 kcal/mol; energy change 0.0 ± 0.7 kcal/mol
  CPC1C=NC=CC1=C=N   activation energy 36.1 ± 0.7 kcal/mol; energy change 5.8 ± 0.7 kcal/mol
  C=PC1CC(C=N)=CC=N1   activation energy 40.1 ± 0.7 kcal/mol; energy change 3.8 ± 0.7 kcal/mol

* * *

CC/C(=C\CO)CF
  C=C/C(=C/C)CF.O   activation energy 66.4 ± 0.6 kcal/mol; energy change 8.1 ± 0.6 kcal/mol
  C=C/C(=C\C)CF.O   activation energy 67.0 ± 0.6 kcal/mol; energy change 7.6 ± 0.6 kcal/mol
  CC[C@@H](CF)[C@H]1CO1   activation energy 73.6 ± 0.6 kcal/mol; energy change 9.4 ± 0.6 kcal/mol
  C=C=C(CC)CF.O   activation energy 78.8 ± 0.6 kcal/mol; energy change 20.7 ± 0.6 kcal/mol
  C.C=C(/C=C/O)CF   activation energy 80.8 ± 0.6 kcal/mol; energy change 12.9 ± 0.6 kcal/mol
  C=C(CC)CF.C=O   activation energy 86.6 ± 0.6 kcal/mol; energy change 18.2 ± 0.6 kcal/mol

* * *

C/N=C(\O)C=S
  CN1C(=O)C1S   activation energy 36.4 ± 0.4 kcal/mol; energy change 23.0 ± 0.4 kcal/mol
  CN1[S+]2[CH-]C12O   activation energy 50.5 ± 2.0 kcal/mol; energy change 28.6 ± 0.4 kcal/mol
  C=NC(=O)C=S.[H][H]   activation energy 66.2 ± 0.4 kcal/mol; energy change 38.8 ± 0.4 kcal/mol
  CNC(O)=C=S   activation energy 69.4 ± 2.0 kcal/mol; energy change 27.0 ± 0.4 kcal/mol

* * *

CC(=O)C=N.CCO
  CCOC(C)(O)C=N   activation energy 33.3 ± 0.6 kcal/mol; energy change -12.9 ± 0.6 kcal/mol
  C=N.CCOC(C)=O   activation energy 64.7 ± 0.6 kcal/mol; energy change -9.9 ± 0.6 kcal/mol
  CCONCC(C)=O   activation energy 75.7 ± 0.6 kcal/mol; energy change 20.3 ± 0.6 kcal/mol

* * *

COC(=O)C(O)=S
  COC(=O)C(=O)S   activation energy 33.2 ± 0.5 kcal/mol; energy change -1.8 ± 0.5 kcal/mol
  C=O.O=C=C(O)S   activation energy 74.8 ± 0.5 kcal/mol; energy change 54.2 ± 0.5 kcal/mol

* * *

C=CC=C.N=C[SiH3]
  [SiH3]C1CC=CCN1   activation energy 20.1 ± 0.6 kcal/mol; energy change -34.0 ± 0.5 kcal/mol
  C=C=CCC(N)[SiH3]   activation energy 37.1 ± 0.5 kcal/mol; energy change -8.4 ± 0.5 kcal/mol
  [SiH3][C@@H]1C[C@@H]2C[C@@H]2N1   activation energy 47.5 ± 0.5 kcal/mol; energy change -22.2 ± 0.5 kcal/mol
  C/C=C/C[SiH2]C=N   activation energy 49.7 ± 0.5 kcal/mol; energy change -31.1 ± 0.5 kcal/mol

* * *

C=C[C-](C=C)O[SiH3]
  [SiH3]OC1=CCC[CH-]1   activation energy 36.6 ± 0.6 kcal/mol; energy change 4.5 ± 0.5 kcal/mol
  C=C/C(=C\C)O[SiH2-]   activation energy 55.6 ± 0.6 kcal/mol; energy change 0.6 ± 0.5 kcal/mol
  C=C=[C-]C=C.O[SiH3]   activation energy 61.0 ± 2.1 kcal/mol; energy change 16.1 ± 0.5 kcal/mol
  C=[C-]C(O)([SiH3])C=C   activation energy 64.5 ± 0.6 kcal/mol; energy change 50.2 ± 0.6 kcal/mol